Computed activation energies (gas phase, electronic energies; relative to separate molecules; closed-shell steps only)

O=C(Cl)[CH:1]1N[NH:2]1>>[O-]/C(Cl)=[CH:1]\[NH+]=[NH:2]
broken C1–N2
activation energy 46.6 ± 0.5 kcal/mol

O=[C:1]([Cl:2])[CH:3]1NN1>>O=[C:1]=[C:3]1NN1.[ClH:2]
broken C1–Cl2, C3–H4; formed Cl2–H4
activation energy 61.2 ± 0.4 kcal/mol

Cl[C:2](C1N[NH:3]1)=[O:1]>>Cl[C@:2]1([OH:1])[C@@H]2N[N:3]21
broken N3–H4; formed O1–H4, C2–N3
activation energy 66.5 ± 2.0 kcal/mol

C=CNC[SH:1].CN(C=[CH2:2])[PH:3]F>>C=CNC[S:1][PH:3](F)=[N+](C)[CH-][CH3:2]
broken S1–H4; formed S1–P3, H4–C2
activation energy 22.9 ± 0.8 kcal/mol

C=CN(C)[PH:3]F.SCN[CH:2]=[CH2:1]>>C=CN(C)[P:3](F)[CH2:1][CH2:2]NCS
broken P3–H4; formed C1–P3, C2–H4
activation energy 40.3 ± 0.8 kcal/mol

CN(PF)[CH:4]=[CH2:3].SC[NH:2]C=[CH2:1]>>CN(PF)[CH:4]([CH2:1]/C=[N:2]\CS)[CH3:3]
broken N2–H5; formed C1–C4, H5–C3
activation energy 40.8 ± 0.8 kcal/mol

CN(PF)[CH:4]=[CH2:3].SC[NH:2]C=[CH2:1]>>CN(PF)[CH2:4][CH2:3][CH2:1]/C=[N:2]\CS
broken N2–H5; formed C1–C3, H5–C4
activation energy 43.5 ± 2.1 kcal/mol

C=CN(C)[PH:3]F.SCN[CH:2]=[CH2:1]>>C=CN(C)[P:3](F)[CH:2](NCS)[CH3:1]
broken P3–H4; formed C1–H4, C2–P3
activation energy 44.7 ± 0.8 kcal/mol